Computed reactions, easiest found (gas phase, no zero-point energy; reactants and products apart; closed-shell steps only; machine-learned potential)

Start: CO/C(CO)=C(/C)C#CBr

| product | barrier (kcal/mol) | reaction energy (kcal/mol) | kind |
|---|---|---|---|
| CC1=C(CO)OC/C1=C/Br | 53.0 ± 0.8 | -44.2 ± 0.7 |  |
| CO[C@]1([C@@H](C)C#CBr)CO1 | 59.5 ± 0.7 | 8.0 ± 0.7 |  |
| CO/C(=C/O)C(C)=C=CBr | 68.2 ± 0.7 | -10.3 ± 0.7 | [1,5] hydrogen shift |
| CO/C(=C\O)C(C)=C=CBr | 69.1 ± 0.7 | -13.9 ± 0.7 | [1,5] hydrogen shift |
| C=C(C#CBr)C(=C)OC.O | 71.3 ± 0.8 | 5.8 ± 0.7 | loss of water |
| CC1=C=C(Br)COC1CO | 73.0 ± 2.1 | -2.3 ± 0.7 |  |

---

Start: O=C(Cl)C(F)(F)[C@H]1CS[C@H]1F

| product | barrier (kcal/mol) | reaction energy (kcal/mol) | kind |
|---|---|---|---|
| F.O=C(Cl)/C(F)=C1/CSC1F | 70.4 ± 0.8 | 17.7 ± 0.8 | loss of hydrogen fluoride |
| O=C(Cl)C(F)(F)[C-]1C[SH+]C1F | 76.2 ± 0.8 | 71.7 ± 0.8 | hydrogen shift |

---

Start: C/C=C/COS(=O)(=O)O

| product | barrier (kcal/mol) | reaction energy (kcal/mol) | kind |
|---|---|---|---|
| C/C=C/C[OH+]S(=O)(=O)[O-] | 37.0 ± 0.6 | 13.7 ± 0.6 | [1,3] hydrogen shift |
| CCC1COS(=O)(=O)O1 | 48.1 ± 0.6 | -6.2 ± 0.6 |  |
| CC1CCOS(=O)(=O)O1 | 48.3 ± 0.6 | -13.9 ± 0.6 |  |
| C=C=CC.O=S(=O)(O)O | 55.6 ± 0.7 | 27.5 ± 0.7 |  |
| C/C=C/C=O.O=S(O)O | 79.7 ± 0.7 | 13.5 ± 0.7 |  |
| C/C=C1/COS1(=O)(O)O | 83.0 ± 0.7 | 49.4 ± 0.6 |  |
| C/C=C/C1OS1(=O)(O)O | 84.9 ± 0.6 | 58.6 ± 0.6 |  |
| C/C=C/C=O.O=[SH](=O)O | 97.6 ± 0.7 | 19.0 ± 0.6 |  |

---

Start: CC(C)(C)C/C=C/CN[N+](=O)[O-]

| product | barrier (kcal/mol) | reaction energy (kcal/mol) | kind |
|---|---|---|---|
| C=CC(CC(C)(C)C)O[N+](=N)[O-] | 44.4 ± 0.9 | 15.7 ± 0.8 | [3,3] sigmatropic shift |
| CC(C)(C)C/C=C/C=N.O=NO | 52.1 ± 0.9 | -1.2 ± 0.9 |  |

---

Start: COC(C)(C#CN)[SiH](C)C

| product | barrier (kcal/mol) | reaction energy (kcal/mol) | kind |
|---|---|---|---|
| C=O.CC(=C=CN)[SiH](C)C | 41.8 ± 0.7 | 3.2 ± 0.7 | loss of formaldehyde |
| CO[C@]1(C)[C@@H]([C]N)[Si]1(C)C | 54.4 ± 0.7 | 18.8 ± 0.7 |  |
| CC(=C=C=N)[SiH](C)C.CO | 59.1 ± 0.7 | 12.9 ± 0.7 | loss of methanol |
| CC(C#CN)=[Si](C)C.CO | 70.1 ± 0.7 | 29.6 ± 0.7 | loss of methanol |
| COC(C)(C=C=N)[SiH](C)C | 77.3 ± 0.7 | -11.2 ± 0.7 |  |

---

Start: CO[C@]12NC[C@H]1O2

| product | barrier (kcal/mol) | reaction energy (kcal/mol) | kind |
|---|---|---|---|
| COC1=[NH+]CC1[O-] | 14.4 ± 0.5 | 13.9 ± 0.5 | ring opening |
| COC1=NCC1O | 44.6 ± 0.5 | -25.2 ± 0.5 |  |
| COC(=O)CC=N | 58.0 ± 0.5 | -56.7 ± 0.5 |  |

---

Start: C/C=C\CP(=O)(O)O

| product | barrier (kcal/mol) | reaction energy (kcal/mol) | kind |
|---|---|---|---|
| C=CCC.O=P(=O)O | 41.6 ± 0.6 | 44.0 ± 0.6 |  |
| C/C=C\CP(=O)([O-])[OH2+] | 44.4 ± 0.6 | 31.8 ± 0.6 | [1,3] hydrogen shift |
| C=CC1CP1(O)(O)O | 58.5 ± 0.6 | 57.1 ± 0.6 |  |
| CC1CCP(=O)(O)O1 | 63.5 ± 0.6 | -8.0 ± 0.6 |  |
| OP1(O)(O)CC=CC1 | 63.7 ± 0.6 | 31.2 ± 0.6 |  |
| C/C=C\C=P(O)(O)O | 64.8 ± 0.6 | 38.8 ± 0.6 | [1,3] hydrogen shift |
| CC1OP2(O)(O)CC12 | 66.1 ± 0.6 | 58.8 ± 0.6 |  |
| C/C=C1\CP1(O)(O)O | 71.9 ± 0.6 | 62.8 ± 0.6 |  |

---

Start: BrCC1=CSC1.OSc1cc(=S)oo1

| product | barrier (kcal/mol) | reaction energy (kcal/mol) | kind |
|---|---|---|---|
| OS[C@H]1OOC(=S)[C@@H]1[C@@H]1SC=C1CBr | 38.6 ± 1.0 | -17.2 ± 1.0 | addition |
| OSC1=C[C@H](S[C@H]2SC=C2CBr)OO1 | 43.8 ± 1.0 | -3.0 ± 1.0 | addition |